Lowest calculated barriers found (gas phase, no zero-point energy; reactants and products apart; closed-shell steps only)

product, barrier, reaction energy (kJ/mol)

CC(C)(C)/[NH+]=C\CC(N)=O
C[NH+]1C(CC(N)=O)C1(C)C	440 ± 9	+10 ± 3

* * *

CNC(C)(C)CSC
C=C(C)CSC.CN	303 ± 2	+74 ± 2  (loss of methylamine)
CCC(C)(NC)SC	325 ± 2	-2 ± 2
C=S.CNC(C)(C)C	328 ± 9	+107 ± 2

* * *

CP/C=C(/C)O.O=CONCO
C=C(O)[C@@H](PC)[C@@H](O)ONCO	163 ± 4	+24 ± 4  (addition)
CP/C=C(/C)OC=O.OCNO	204 ± 4	+31 ± 4
CPCC(C)(O)N(CO)OC=O	210 ± 4	-55 ± 4  (addition)
C/C(O)=C/P(C)OCONCO	313 ± 4	-62 ± 4  (addition)

* * *

CC/C(C)=C(\C=O)C(Br)C=N
C/C=C(C)\C(=C/O)C(Br)C=N	138 ± 3	+25 ± 3  ([1,5] hydrogen shift)
C/C=C(C)/C(=C\O)C(Br)C=N	138 ± 3	+29 ± 3  ([1,5] hydrogen shift)
C=C(CC)[C@@]1(C=O)[C@@H](N)[C@@H]1Br	153 ± 3	+63 ± 3
Br.C=C(CC)/C(C=O)=C\C=N	173 ± 3	+77 ± 3  (loss of hydrogen bromide)
C=C(CC)/C(=C\O)C(Br)C=N	248 ± 3	+42 ± 3  ([1,5] hydrogen shift)

* * *

CC[C@@H](C)[C@H](C)O[C@H](C)O
CC=O.CC[C@@H](C)[C@H](C)O	188 ± 2	+58 ± 2  (loss of acetaldehyde)
C/C=C(\C)CC.CC(O)O	295 ± 2	+62 ± 2
C=CO.CC[C@@H](C)[C@H](C)O	301 ± 2	+97 ± 2
C.CC[C@@H](C)[C@H](C)OC=O	382 ± 2	-7 ± 2  (loss of methane)
CCC(C)C(C)=O.CCO	393 ± 9	+40 ± 2  (loss of ethanol)

* * *

CN[SiH2]C1NS1
CN[SiH2]/C=[NH+]\[S-]	115 ± 2	-16 ± 2  (ring opening)
CN[SiH2]/C=[NH+]/[S-]	129 ± 9	-13 ± 2  (ring opening)
CN[SiH2]SC=N	158 ± 9	-142 ± 2
CN[SiH2]CN=S	350 ± 9	+33 ± 9

* * *

C=C(S)C1=NC1=O.CP(=[NH2+])=C([O-])F
CP(N)C1(F)OCC(S)=C2C(=O)N21	125 ± 4	+30 ± 4  ([4+2] cycloaddition)
C=C(S)C1=NC1(O)/[NH+]=P(\C)=C(/[O-])F	172 ± 4	-56 ± 4  (addition)
C=C(S)C1=NC1(O)/[NH+]=P(/C)=C(\[O-])F	178 ± 4	-42 ± 4  (addition)

* * *

CC1(CO)C=NC1=O
C/C(=C/N=C=O)CO	113 ± 2	-83 ± 2  (ring opening)
C=O.CC1=CNC1=O	188 ± 2	+101 ± 2  (loss of formaldehyde)
C#N.CC(=C=O)CO	215 ± 2	+47 ± 2  (retro-[2+2] cycloaddition)
C[C@@]12CO[C@@H]1NC2=O	217 ± 2	-20 ± 2
C=NC(=O)/C(C)=C\O	278 ± 2	-65 ± 2
C[C@@]12CO[C@@H]1N=C2O	307 ± 2	+57 ± 2

* * *

C=C(O)/N=C(/Br)C(=C)S
C=C1SC(C)(O)N=C1Br	93 ± 3	-117 ± 3
C=C1SC1(Br)/N=C(\C)O	100 ± 3	-23 ± 3
CC1(S)CC(=O)N=C1Br	172 ± 3	-153 ± 3
C=C1SCC(O)=NC1Br	216 ± 3	-122 ± 3
C=C1N=C(Br)C(S)CO1	232 ± 3	-58 ± 3
C=C1SCC(O)N=C1Br	246 ± 9	-88 ± 3

* * *

C=CC(O/C=C\C(=O)O)S(C)=O
CS(=O)/C=C/CC(C=O)C(=O)O	136 ± 4	-62 ± 4  ([3,3] sigmatropic shift)
C=CC(O/C=C\C(=O)O)[S+]([CH2-])O	228 ± 4	+115 ± 4  ([1,3] hydrogen shift)
C=COC(C=C)S(C)=O.O=C=O	277 ± 4	-15 ± 4  (loss of carbon dioxide)
C#C.C[S+](O)[CH-]O/C=C\C(=O)O	429 ± 4	+292 ± 4  (loss of acetylene)

* * *

N[C@@]12CCCC[C@@H]1NC2=O
N=C=O.NC1=CCCCC1	202 ± 3	+22 ± 3  (retro-[2+2] cycloaddition)
N/C1=C([O-])\[NH+]=C/CCCC1	256 ± 9	+234 ± 9  (ring opening)
N=CCCCCC(N)=C=O	262 ± 3	+162 ± 3
N[C@@]12CCCC[C@@H]1N=C2O	276 ± 3	+66 ± 3  ([1,3] hydrogen shift)
N=C1CCCCCNC1=O	369 ± 3	+4 ± 3
N[C@@]12CCCC[C@@H]1N2C=O	385 ± 3	+70 ± 3
N[C@H]1C[C@@H]2CC[C@@]1(N)C2=O	425 ± 3	+15 ± 3

* * *

C#CC1CCOCB1N
C=C=CCCOCB=N	220 ± 3	+141 ± 3
NB1COCCC12C=C2	285 ± 3	+92 ± 3
C#CC(C=C)B(N)CO	331 ± 3	+46 ± 3
NB1C=C2COCCC12	382 ± 3	-31 ± 3
C=C1[C@H]2B(N)COC[C@@H]12	433 ± 3	+13 ± 3